Calculated barriers for different R in [R]C(C)=O with dimethylamine (electronic energies, gas phase; relative to separate molecules; closed-shell steps only; lowest routes found; machine-learned potential)

R = 4-pyridyl: CC(=O)c1ccncc1.CNC → C.CN(C)C(=O)c1ccncc1

barrier, kJ/mol
CC=O.CNC → C.CN(C)C=O: 251 ± 2
CC(=O)C(=O)O.CNC → C.CN(C)C(=O)C(=O)O: 254 ± 3
CC(=O)CF.CNC → C.CN(C)C(=O)CF: 254 ± 2
C=CCC(C)=O.CNC → C.C=CCC(=O)N(C)C: 257 ± 3
CC(=O)C1CO1.CNC → C.CN(C)C(=O)C1CO1: 263 ± 3
CC(=O)c1ccncc1.CNC → C.CN(C)C(=O)c1ccncc1: 275 ± 4
CC(=O)S(C)(=O)=O.CNC → C.CN(C)C(=O)S(C)(=O)=O: 275 ± 3